Isomers, calculated energies in kcal/mol (gas phase, electronic energies; best shapes found; machine-learned potential)

C=C1CCc2cc(O)ccc21  0.0
C#CCCc1cccc(O)c1  33.8 ± 0.5
OC1=C[C@H]2C=C3CCC(=C2)[C@H]13  86.7 ± 0.5

---

C#CCc1cccc(/C=C/CO)c1  0.0
C1=CC2=CC=C[C@@H]2C(C[C@@H]2CO2)=C1  8.0 ± 0.6
C#CCc1cccc(CC2CO2)c1  12.6 ± 0.5

---

O=NOC1C(=O)C=CC=C1C[N+](=O)[O-]  0.0
O=[N+]([O-])Cc1cccc(O[N+](=O)[O-])c1  8.4 ± 1.0
O=NOCc1cccc(O[N+](=O)[O-])c1  10.8 ± 1.0

---

COC(=S)C(C)C  0.0
CCCC(=S)OC  1.1 ± 0.5
CO[C@@]1(S)C[C@@H]1C  25.3 ± 0.5

---

CC(=O)c1cccc(CCCO)c1  0.0
O=CCc1cccc(CCCO)c1  9.8 ± 0.5
OCCCc1cccc(C2CO2)c1  30.4 ± 0.5

---

CC1(C)[C@H](Cl)OC[C@@H]1N  0.0
C=C(C)C(Cl)OCCN  19.2 ± 0.6
C[C@@H]1C[C@]1(Cl)OCCN  28.2 ± 0.6